Calculated reactions, lowest barriers found (electronic energies, gas phase; products apart; closed-shell steps only)

product, barrier, reaction energy (kJ/mol)

Start: O=C1NBC2=C1C2
OC1=NBC2=C1C2	255 ± 2	130 ± 2  ([1,3] hydrogen shift)
O=C=NBC1=CC1	317 ± 2	-65 ± 2
BNC(=O)C1=C=C1	323 ± 2	116 ± 2

---

Start: C=C1CNC(=O)C(=S)C1
C=C1CN=C(O)C(=S)C1	179 ± 3	30 ± 3  ([1,3] hydrogen shift)
C=C1C=C(S)C(=O)NC1	236 ± 3	-45 ± 3  ([1,3] hydrogen shift)
C=C1C=[NH+]C([O-])=C(S)C1	237 ± 9	111 ± 3  ([1,5] hydrogen shift)
C=C1COC(=N)C(=S)C1	262 ± 3	78 ± 3  ([3,3] sigmatropic shift)
C=C1CN2C(=O)C2(S)C1	297 ± 3	136 ± 3
CC12CC(=S)C(=O)N1C2	323 ± 3	74 ± 3
C=C(CC=S)CN=C=O	419 ± 3	47 ± 3

---

Start: C=C1C[C@H](O)[C@@](C)([SiH3])[C@@H]1C
C=C(C)[C@@H](C)[C@](C)([SiH3])C=O	212 ± 3	28 ± 3
C=C(CC=O)[C@@H](C)[C@H](C)[SiH3]	351 ± 3	35 ± 3
C=C1CC=C(C)C1C.O[SiH3]	356 ± 3	-55 ± 3
C=C1C=C[C@@](C)([SiH3])[C@@H]1C.O	428 ± 3	34 ± 3  (loss of water)

---

Start: CC(=N)OCC(C)O
C[C@H]1CO[C@@](C)(N)O1	209 ± 2	-14 ± 2
C=C(C)O.CC(N)=O	262 ± 2	-3 ± 2
CC#N.CC(O)CO	264 ± 2	44 ± 2
C=C(N)OCC(C)O	297 ± 2	52 ± 2  ([1,3] hydrogen shift)
CC(=N)OC(C)CO	300 ± 2	-4 ± 2
C/C=C/OC(C)=N.O	316 ± 2	61 ± 2  (loss of water)
C.CC(=N)OCC=O	408 ± 9	60 ± 2  (loss of methane)
CC=O.COC(C)=N	452 ± 2	68 ± 2  (loss of acetaldehyde)